Computed reactions, easiest found (electronic energies, gas phase; relative to separate molecules; products apart, ions in contact; closed-shell steps only; machine-learned potential)

{
 "reactant": "CC[C@@](C)(Cl)C[C@H](C)CN",
 "reactions_kj_mol": [
  {
   "product": "C=C(CC)CC(C)CN.Cl",
   "barrier": 196,
   "reaction_energy": 87,
   "error": 3,
   "type": "loss of hydrogen chloride"
  },
  {
   "product": "C/C=C(\\C)CC(C)CN.Cl",
   "barrier": 206,
   "reaction_energy": 76,
   "error": 3,
   "type": "loss of hydrogen chloride"
  },
  {
   "product": "C=N.CCCC(C)(Cl)CC",
   "barrier": 440,
   "reaction_energy": 86,
   "error": 3
  }
 ]
}

{
 "reactant": "CC1=CN1C.CSNC(C)N",
 "reactions_kj_mol": [
  {
   "product": "CSNC(C)NC1(C)[CH-][NH+]1C",
   "barrier": 148,
   "reaction_energy": -42,
   "error": 3,
   "type": "addition"
  }
 ]
}

{
 "reactant": "CO/N=C1\\CNONN1",
 "reactions_kj_mol": [
  {
   "product": "CO/N=C(\\CN[O-])[NH+]=N",
   "barrier": 72,
   "reaction_energy": 24,
   "error": 9,
   "type": "ring opening"
  },
  {
   "product": "CONC1=NNONC1",
   "barrier": 216,
   "reaction_energy": 7,
   "error": 3,
   "type": "[1,3] hydrogen shift"
  },
  {
   "product": "CO/N=C(\\CN[O-])N=[NH2+]",
   "barrier": 291,
   "reaction_energy": 23,
   "error": 9
  }
 ]
}

{
 "reactant": "O=CCCC(CCCl)/N=C/O",
 "reactions_kj_mol": [
  {
   "product": "O=CCCC(CCCl)NC=O",
   "barrier": 150,
   "reaction_energy": -52,
   "error": 3,
   "type": "[1,3] hydrogen shift"
  },
  {
   "product": "OC1N=C(CCCl)CCCO1",
   "barrier": 205,
   "reaction_energy": 5,
   "error": 3
  },
  {
   "product": "O[C@@H]1CCC(CCCl)=N[C@@H]1O",
   "barrier": 235,
   "reaction_energy": -37,
   "error": 3
  },
  {
   "product": "C=CC(CCC=O)/N=C/O.Cl",
   "barrier": 256,
   "reaction_energy": 76,
   "error": 3,
   "type": "loss of hydrogen chloride"
  },
  {
   "product": "C=CC=O.OC/N=C/CCCl",
   "barrier": 264,
   "reaction_energy": 145,
   "error": 3
  },
  {
   "product": "C=CCl.O=CCC/C=N/CO",
   "barrier": 275,
   "reaction_energy": 152,
   "error": 3
  }
 ]
}

{
 "reactant": "C/N=C(/C)C=C=O",
 "reactions_kj_mol": [
  {
   "product": "C=N/C(C)=C\\C=O",
   "barrier": 114,
   "reaction_energy": 15,
   "error": 2,
   "type": "[1,5] hydrogen shift"
  },
  {
   "product": "CC1=CC(=O)N1C",
   "barrier": 154,
   "reaction_energy": 25,
   "error": 2,
   "type": "ring closure (ring of 4)"
  },
  {
   "product": "C=C(C=C=O)NC",
   "barrier": 265,
   "reaction_energy": 27,
   "error": 2,
   "type": "[1,3] hydrogen shift"
  },
  {
   "product": "CN1C/C1=C\\C=O",
   "barrier": 287,
   "reaction_energy": 116,
   "error": 2
  },
  {
   "product": "C=NC1(C)C=C1O",
   "barrier": 341,
   "reaction_energy": 196,
   "error": 2
  }
 ]
}

{
 "reactant": "C[BH2-]/[O+]=C/CC1CO1",
 "reactions_kj_mol": [
  {
   "product": "C[BH2-]/[O+]=C/C=C/CO",
   "barrier": 204,
   "reaction_energy": -67,
   "error": 2
  },
  {
   "product": "C[BH2-]/[O+]=C/CC(C)=O",
   "barrier": 263,
   "reaction_energy": -115,
   "error": 9
  },
  {
   "product": "C[BH2-][OH+]/C=C\\C1CO1",
   "barrier": 313,
   "reaction_energy": 18,
   "error": 2,
   "type": "[1,3] hydrogen shift"
  }
 ]
}

{
 "reactant": "COC(COC=O)(NN)OF",
 "reactions_kj_mol": [
  {
   "product": "CO.[F-].[NH2+]=NC(=O)COC=O",
   "barrier": 209,
   "reaction_energy": 35,
   "error": 9
  },
  {
   "product": "CO.F.N=NC(=O)COC=O",
   "barrier": 267,
   "reaction_energy": -230,
   "error": 3
  }
 ]
}

{
 "reactant": "OC1CN=CSC1",
 "reactions_kj_mol": [
  {
   "product": "C1N[C@@H]2O[C@H]1CS2",
   "barrier": 228,
   "reaction_energy": 12,
   "error": 2
  },
  {
   "product": "C=CO.C=NC=S",
   "barrier": 234,
   "reaction_energy": 178,
   "error": 2,
   "type": "retro-[4+2] cycloaddition"
  },
  {
   "product": "[C-]#[N+]CC(O)CS",
   "barrier": 252,
   "reaction_energy": 77,
   "error": 2
  },
  {
   "product": "C=NCSCC=O",
   "barrier": 253,
   "reaction_energy": 81,
   "error": 2
  },
  {
   "product": "SCC1CN=CO1",
   "barrier": 255,
   "reaction_energy": 3,
   "error": 2
  },
  {
   "product": "OCC1CN=CS1",
   "barrier": 302,
   "reaction_energy": -5,
   "error": 2
  },
  {
   "product": "[CH2-][SH+]/C=N\\CC=O",
   "barrier": 360,
   "reaction_energy": 333,
   "error": 2
  },
  {
   "product": "CS/C=N\\CC=O",
   "barrier": 389,
   "reaction_energy": 54,
   "error": 2
  }
 ]
}